Calculated start, saddle point and product (gas phase, no zero-point energy; ±2 kJ/mol)

C[C@@](N)(F)[C@H]1CS1 → CC(=N)C1CS1.F (loss of hydrogen fluoride)

Reactant (Å):
C 1.117 0.906 0.341
C 0.285 0.101 -0.625
N -0.146 0.906 -1.707
F 1.126 -0.953 -1.093
C -0.903 -0.628 -0.037
C -0.863 -1.210 1.321
S -1.979 0.209 1.142
H 0.499 1.641 0.849
H 1.903 1.418 -0.213
H 1.590 0.254 1.071
H -0.659 0.367 -2.391
H 0.635 1.356 -2.162
H -1.438 -1.203 -0.784
H -1.346 -2.164 1.476
H 0.010 -1.028 1.929

Transition state (Å), 180 kJ/mol above it:
C 0.994 0.988 0.395
C 0.036 0.336 -0.531
N 0.022 0.658 -1.794
F 1.912 -0.656 -1.371
C -1.061 -0.509 -0.024
C -0.958 -1.145 1.312
S -2.128 0.226 1.256
H 0.432 1.611 1.093
H 1.702 1.584 -0.167
H 1.547 0.229 0.938
H -0.624 0.160 -2.387
H 1.011 0.643 -2.117
H -1.598 -1.059 -0.786
H -1.397 -2.126 1.410
H -0.062 -0.969 1.886

Product (Å), at 5 kJ/mol:
C 0.997 0.698 0.491
C 0.003 0.109 -0.460
N 0.225 0.166 -1.716
F 2.401 1.346 -2.563
C -1.217 -0.552 0.078
C -1.235 -1.139 1.441
S -2.211 0.370 1.292
H 0.490 1.258 1.275
H 1.685 1.341 -0.049
H 1.569 -0.101 0.963
H -0.510 -0.280 -2.260
H 1.594 0.903 -2.323
H -1.817 -1.054 -0.672
H -1.802 -2.048 1.579
H -0.340 -1.051 2.040

Changing bonds at start, saddle and product (Å; atoms numbered as listed): C2–F4 1.43, 2.28, 3.42; N3–H12 1.01, 1.04, 1.67; F4–H12 2.59, 1.75, 0.95


C[C@@]1(N)C=C[C@H](N)C1 → C=C1C=CC(N)C1.N (loss of ammonia)

Reactant (Å):
C -1.359 0.984 -1.237
C 0.012 0.547 -0.733
N 0.984 0.835 -1.789
C 0.314 1.189 0.606
C 0.210 0.326 1.616
C -0.175 -1.054 1.137
N 0.566 -2.180 1.700
C 0.046 -0.949 -0.378
H -1.392 2.066 -1.377
H -2.136 0.714 -0.522
H -1.570 0.505 -2.192
H 1.924 0.673 -1.447
H 0.933 1.811 -2.057
H 0.548 2.243 0.692
H 0.346 0.559 2.664
H -1.231 -1.237 1.358
H 0.371 -2.277 2.688
H 1.561 -2.006 1.613
H 1.044 -1.336 -0.598
H -0.665 -1.535 -0.959

Transition state (Å), 308 kJ/mol above it:
C -1.503 0.865 -1.303
C -0.178 0.511 -0.672
N 0.732 0.818 -1.893
C 0.255 1.253 0.558
C 0.257 0.457 1.632
C -0.129 -0.958 1.273
N 0.656 -2.040 1.857
C -0.018 -0.955 -0.261
H -1.785 1.903 -1.110
H -2.309 0.198 -1.003
H -0.229 0.778 -2.492
H 1.501 0.174 -2.064
H 1.079 1.773 -1.869
H 0.407 2.325 0.564
H 0.412 0.779 2.653
H -1.168 -1.127 1.563
H 0.472 -2.116 2.849
H 1.644 -1.837 1.759
H 0.983 -1.320 -0.510
H -0.745 -1.601 -0.746

Product (Å), at 36 kJ/mol:
C -1.911 1.195 -1.171
C -1.215 0.604 -0.192
N 2.014 0.183 -1.439
C -0.489 1.288 0.875
C 0.107 0.406 1.691
C -0.129 -1.028 1.270
N 1.078 -1.791 0.956
C -1.027 -0.884 0.021
H -1.992 2.273 -1.220
H -2.420 0.619 -1.931
H 1.536 -0.031 -2.305
H 2.921 0.552 -1.692
H 1.494 0.938 -1.008
H -0.448 2.364 0.965
H 0.710 0.660 2.552
H -0.652 -1.567 2.062
H 1.665 -1.876 1.778
H 1.614 -1.294 0.249
H -0.536 -1.350 -0.832
H -1.986 -1.381 0.157

Bond lengths, start to saddle to product (Å; atoms in order): C1–H11 1.09, 1.74, 3.83; C2–N3 1.46, 1.55, 3.49; N3–H11 2.61, 1.13, 1.01